Loss of isocyanic acid: 5 computed examples (gas phase, electronic energies; closed-shell steps only; ±0.7 kcal/mol)

barrier in kcal/mol
CCC(CC(C)=N)N=C=O>>C/C=C/CC(C)=N.N=C=O  69.1
C#CC(CO)CC(N)=O>>C#CC(C)CO.N=C=O  87.0
NC(=O)C(CO)C[SiH3]>>N=C=O.OCCC[SiH3]  88.2
NC(=O)C(CO)CC1CC1>>N=C=O.OCCCC1CC1  89.4
NC(=O)C(CO)Cc1cccs1>>N=C=O.OCCCc1cccs1  89.4